Calculated reactions (gas phase, no zero-point energy; closed-shell steps only; machine-learned potential)

# C=NN1CCC1C[SiH3]
→ C=CCCN([SiH3])N=C: barrier 48.6 ± 0.6 kcal/mol
→ C/N=N/CC/C=C/[SiH3]: barrier 53.2 ± 0.6 kcal/mol
→ C=CC[SiH3].C=NN=C: barrier 56.9 ± 2.1 kcal/mol

---

# C#CC(=O)OC#COC
→ COC(=C=O)C=C=C=O: barrier 19.5 ± 0.4 kcal/mol

---

# C[C@H]1SS[C@H](O)CN(S)S1
→ CC1SSC(O)CN([S-])[SH+]1: barrier 44.3 ± 0.7 kcal/mol
→ CC(SS)SN(S)CC=O: barrier 56.1 ± 0.7 kcal/mol
→ CC=S.OC1CN(S)S1=S: barrier 62.3 ± 2.1 kcal/mol
→ CC(SS)SN(S)/C=C/O: barrier 64.3 ± 2.1 kcal/mol
→ CC(=S)SN(S)CC(O)S: barrier 71.3 ± 2.1 kcal/mol

---

# CC(=N)[C@](C)(N)[C@@H](C)N
→ C[C@H]1N[C@@](C)(N)[C@]1(C)N: barrier 59.3 ± 0.7 kcal/mol
→ C=CC(C)(N)C(C)=N.N: barrier 72.5 ± 0.6 kcal/mol
→ C.CC(=N)C(C)(N)C=N: barrier 87.4 ± 2.1 kcal/mol
→ C=C(N)[C@](C)(N)[C@@H](C)N: barrier 91.0 ± 0.7 kcal/mol
→ CC(=N)C(C)=N.CCN: barrier 101.3 ± 0.6 kcal/mol
→ C.C[C@@H](N)[C@@](C)(N)C#N: barrier 103.4 ± 0.7 kcal/mol

---

# CCC(O)(CS)CBr
→ CC/C(=C/S)CBr.O: barrier 67.3 ± 0.6 kcal/mol
→ C/C=C(/CS)CBr.O: barrier 68.4 ± 0.6 kcal/mol
→ CC/C(=C\Br)CS.O: barrier 71.4 ± 0.6 kcal/mol
→ CC/C(=C/Br)CS.O: barrier 72.2 ± 0.6 kcal/mol
→ C=S.CCC(O)CBr: barrier 82.6 ± 0.6 kcal/mol
→ CCC(O)(S)CCBr: barrier 84.7 ± 0.6 kcal/mol
→ CC.O=C(CS)CBr: barrier 86.0 ± 0.6 kcal/mol
→ CCC(=O)CBr.CS: barrier 86.3 ± 0.6 kcal/mol
→ CBr.CCC(=O)CS: barrier 88.9 ± 0.6 kcal/mol
→ CCCC(O)(S)CBr: barrier 91.6 ± 0.6 kcal/mol

---

# O=C1[C@H]2C[C@]1(O)S2
→ O=C1S[C@@H]2C[C@]12O: barrier 20.5 ± 0.5 kcal/mol
→ C=C(O)C(=O)C=S: barrier 35.2 ± 2.1 kcal/mol
→ CC1SC(=O)C1=O: barrier 72.9 ± 0.5 kcal/mol